Calculated reactions, lowest barriers found (electronic energies, gas phase; products apart; closed-shell steps only)

Start: CC1(C)CC(S)C1
1. CC(C)(C)CC=S; energy change -0.16 ± 0.02 eV; Ea = 2.91 ± 0.02 eV
2. C=C(C)C.C=CS; energy change 0.94 ± 0.02 eV; Ea = 3.07 ± 0.09 eV
3. CC1(C)C=CC1.S; energy change 1.14 ± 0.02 eV; Ea = 3.08 ± 0.02 eV
4. CC1(C)CC(=S)C1.[H][H]; energy change 1.34 ± 0.02 eV; Ea = 3.59 ± 0.02 eV
5. CC1(C)CCC1S; energy change -0.03 ± 0.02 eV; Ea = 4.03 ± 0.02 eV
6. C=C(C)CC(C)S; energy change -0.15 ± 0.02 eV; Ea = 4.12 ± 0.02 eV